Addition, calculated (gas phase, electronic energies; relative to separate molecules; from a machine-learned potential)

(reaction energy, barrier; eV)
C=C/N=C/C=O.O/C=N/CPS | CC(/N=C/C=O)N(C=O)CPS | -1.27 ± 0.04 | 1.43 ± 0.04
C=C1CCCN1.C=NC(C)CS | C/C(CS)=N/CCC1CCCN1 | -0.82 ± 0.04 | 1.44 ± 0.04
C=CC=C.O=C(O)CC1CO1 | C=C[C@H](C)OC(=O)C[C@@H]1CO1 | -0.59 ± 0.02 | 1.56 ± 0.02
CNC.NC(=O)C1CO1 | CN(C)[C@](N)(O)[C@H]1CO1 | 0.12 ± 0.03 | 1.59 ± 0.03
C=CC=C.CC(=O)C1CO1 | C=C[C@H](C)OC(=C)[C@@H]1CO1 | -0.08 ± 0.02 | 1.82 ± 0.02
C#CC1CO1.CCO | C=C(OCC)C1CO1 | -1.61 ± 0.01 | 1.94 ± 0.01
O=CC1CO1.c1c[nH]cn1 | O[C@H]([C@@H]1CO1)n1ccnc1 | -0.66 ± 0.03 | 2.12 ± 0.03
N#CCC1CO1.c1ccoc1 | C(=C[C@H]1CO1)=N[C@@H]1CC=CO1 | 0.89 ± 0.03 | 2.27 ± 0.03
C=CC1CO1.[SiH4] | C[C@H]([SiH3])[C@@H]1CO1 | -1.28 ± 0.02 | 2.31 ± 0.02
C=CC(=C)OC.N#CC1CO1 | CO/C(C)=C/C[C@H]1O[C@H]1C#N | -1.15 ± 0.03 | 2.33 ± 0.03